Loss of water, calculated reaction energy and barrier (gas phase, no zero-point energy; products apart; closed-shell steps only)

(reaction energy, barrier; kJ/mol)
CCC(C)(C)/C=N/O → CCC(C)(C)C#N.O: -139 ± 2, 248 ± 2
O=C(CO)C(O)CCl → O.O=C(/C=C/Cl)CO: +52 ± 2, 303 ± 2
C/C=C1\C[C@H](C)C[C@@H]1O → C/C=C1/C=CC(C)C1.O: +34 ± 2, 277 ± 2
CCNC(C)O → C/C=N\CC.O: +56 ± 2, 217 ± 2
C[C@H](N)[C@@H](S)[Si@H](C)N(C)O → C=N[Si@@H](C)[C@H](S)[C@H](C)N.O: -90 ± 3, 254 ± 3
CC(C)C(Cl)C(=O)O → CC(C)C(Cl)=C=O.O: +172 ± 2, 336 ± 2
C[C@H](N)[C@@H]1N[C@H]1O → C[C@H](N)[C@H]1C=N1.O: +95 ± 2, 278 ± 2
CN(O)CC(C)(O)C(=N)P → CN1CC(C)(O)C(=N)P1.O: -156 ± 3, 250 ± 9
OC1=CNCCC1 → C1=CCCNC=1.O: +218 ± 2, 381 ± 2
CC(O)(C(F)=S)C1=C(N)C1 → C=C(C(F)=S)C1=C(N)C1.O: +24 ± 3, 255 ± 3